Loss of ethanol, calculated (electronic energies, gas phase; products apart; closed-shell steps only; from a machine-learned potential, ±0.6 kcal/mol)

reaction energy in kcal/mol
C#CCC(=S)OCC | C#CC=C=S.CCO | +32.8
CCOC1(NP)CC1 | CCO.PNC1=CC1 | +41.2
CCOC/C(C)=C\NC | C=C(C)/C=N/C.CCO | +7.7
CCO/C(=C/F)C(C)CC | CCC(C)=C=CF.CCO | +30.5
CCOC1(NP)CC1 | CCO.PN=C1CC1 | +31.2
CC[C@@H](C)[C@H](N)CCO | CCC(C)C=N.CCO | +20.0
CCOC(F)(C=O)/C=C\N | CCO.N=C/C=C(/F)C=O | +22.1